Calculated reactions, lowest barriers found (gas phase, electronic energies; relative to separate molecules; from a machine-learned potential, ±3 kJ/mol)

C#CS.c1ccncc1
1. S=C=CC1C=CN=CC1; barrier 142 kJ/mol, ΔE -25 kJ/mol  (addition)
2. S=C=CC1CC=CC=N1; barrier 142 kJ/mol, ΔE -30 kJ/mol  (addition)
3. S=C=CC1C=CC=NC1; barrier 152 kJ/mol, ΔE -27 kJ/mol  (addition)
4. SC1=CC2C=CN1C=C2; barrier 188 kJ/mol, ΔE 27 kJ/mol  ([4+2] cycloaddition)
5. SC#CC1C=CCC=N1; barrier 202 kJ/mol, ΔE 38 kJ/mol  (addition)
6. SC#CC1C=CCN=C1; barrier 212 kJ/mol, ΔE 36 kJ/mol  (addition)